Calculated reaction path (electronic energies, gas phase; from a machine-learned potential, ±2 kJ/mol)

O=c1cc(F)cc[nH]1 → Oc1cc(F)ccn1 (hydrogen shift)

Reactant (Å):
O -0.66 -2.59 0.05
C -0.37 -1.41 0.08
C 0.20 -0.69 1.20
C 0.48 0.62 1.08
C 0.23 1.38 -0.09
C -0.30 0.72 -1.14
N -0.59 -0.61 -1.05
F 1.01 1.28 2.12
H 0.40 -1.24 2.10
H 0.47 2.43 -0.13
H -0.53 1.19 -2.08
H -0.99 -1.10 -1.84

Transition state (Å), 156 kJ/mol above it:
O -0.93 -0.61 -2.32
C -0.46 -0.18 -1.21
C -0.06 1.09 -0.76
C 0.40 1.13 0.53
C 0.49 0.02 1.37
C 0.08 -1.19 0.85
N -0.37 -1.26 -0.40
F 0.80 2.31 1.03
H -0.11 1.97 -1.38
H 0.86 0.11 2.38
H 0.11 -2.11 1.42
H -0.85 -1.71 -1.51

Product (Å), at -1 kJ/mol:
O -0.91 -0.53 -2.30
C -0.43 -0.33 -1.06
C -0.06 0.97 -0.70
C 0.42 1.13 0.58
C 0.53 0.06 1.46
C 0.13 -1.17 0.98
N -0.35 -1.38 -0.26
F 0.79 2.35 0.98
H -0.15 1.79 -1.39
H 0.91 0.20 2.46
H 0.19 -2.05 1.61
H -1.10 -1.47 -2.36

Bond lengths, start to saddle to product (Å; atoms in order): N7–H12 1.01, 1.29, 2.24; O1–H12 2.43, 1.37, 0.96